Isomers by computed energy, kcal/mol (gas phase, no zero-point energy; best shapes found; from a machine-learned potential, ±0.6 kcal/mol)

| isomer | energy |
|---|---|
| CC1=CC/1=[NH+]\[S-] | 0 |
| CC1=CC12NS2 | 3 |
| CC1=C[C-]1[S+]=N | 17 |

| isomer | energy |
|---|---|
| Cc1ncc(N)[nH]1 | 0 |
| CC1=NCC(N)=N1 | 1 |
| CC1=NC(N)C=N1 | 16 |
| C=C1N=CC(N)N1 | 24 |
| CC(=N)/N=C\C=N | 32 |
| [C-]#[N+]/C(C)=N\CN | 41 |

| isomer | energy |
|---|---|
| CNC(N)OC(C)(C)F | 0 |
| CN(N)COC(C)(C)F | 27 |
| CN(CN)OC(C)(C)F | 33 |

| isomer | energy |
|---|---|
| O=C(F)SC1(F)CSC1 | 0 |
| CS/C=C(\F)SC(=O)F | 6 |
| F[C@@]12CO[C@@](F)(SC1)S2 | 10 |
| FC(=S)OC1(F)CSC1 | 15 |

| isomer | energy |
|---|---|
| CCC(C)(Cl)COC | 0 |
| COCC(C)(C)CCl | 0 |
| CCC(C)(CCl)OC | 1 |

| isomer | energy |
|---|---|
| CC(=N)/C(C)=N\C(C)N | 0 |
| CC1=N[C@@H](C)NN[C@@H]1C | 11 |
| CC/N=C(C)\C(C)=N\N | 19 |
| C/C=N/C(C)=C(/C)NN | 23 |